Addition: 15 computed examples (electronic energies, gas phase; relative to separate molecules; closed-shell steps only; from a machine-learned potential)

(barrier, reaction energy; kJ/mol)
FCNC1CN1.O=C(Cl)CO | [O-]C(Cl)(CO)[NH+]1CC1NCF | 3 ± 3 | 0 ± 3
Nc1ccc(-c2ccccn2)cc1.O=[O+][O-] | Nc1ccc(-c2ncccc2OOO)cc1 | 135 ± 10 | -177 ± 5
Br.Fc1ccccn1 | FC1(Br)C=CCC=N1 | 154 ± 3 | 67 ± 3
C=N/C=N/CN.CN1NC1C=O | CN1N[C@H]1[C@H](O)CN=C=NCN | 161 ± 4 | -108 ± 4
C=[N+](C)[O-].[SiH3]c1ccccn1 | CN(O)Cc1cccnc1[SiH3] | 161 ± 3 | -99 ± 3
C=CC=C.Oc1ccccn1 | C=CCCC1C=CC=NC1=O | 189 ± 3 | 16 ± 3
C#N.CC(=O)c1ccccn1 | C/C(O)=C1\N=CC=CC1C#N | 192 ± 3 | 55 ± 3
C#CCc1ccccn1.CO | C=C(Cc1ccccn1)OC | 194 ± 3 | -146 ± 3
Cl.c1ccncc1 | ClC1CC=CC=N1 | 214 ± 2 | 60 ± 2
C=CC(=C)C.Cc1ccccn1 | C=CC(=C)C[C@H]1C=CC=N[C@@H]1C | 215 ± 4 | 51 ± 4
CC(=O)c1ccccn1.S | CC(=O)C1(S)CC=CC=N1 | 249 ± 3 | 60 ± 3
C=CC(=C)C.CSc1ccccn1 | C=C=C(C)CC1C=C(SC)N=CC1 | 257 ± 4 | 104 ± 4
C#CCc1ccccn1.O=CO | C#CCC1=CC(OC=O)CC=N1 | 258 ± 4 | 73 ± 4
CCc1ccccn1.c1cc[nH]c1 | CCc1cccc(C2C=CCN2)n1 | 260 ± 4 | 6 ± 4
NC(=O)c1ccccn1.[SiH4] | NC(=O)C1([SiH3])CC=CC=N1 | 290 ± 3 | 22 ± 3